Retro-[2+2] cycloaddition, calculated (gas phase, no zero-point energy; products apart; closed-shell steps only)

barrier, reaction energy in kJ/mol
CO[C@H](Br)[C@@H]1CON1[C@@H](N)F → C=O.CO[C@H](Br)/C=N\[C@@H](N)F: 175 ± 9, -81 ± 3
C[C@H]1[C@@H](Br)O[C@]1(C)CC=O → C/C=C\Br.CC(=O)CC=O: 305 ± 3, 42 ± 3
C[C@H]1CO[C@]2(C)CO[C@]12N → C=O.CC1=C(N)C(C)CO1: 193 ± 3, 81 ± 3
CC1NN=C1C(=S)C(=O)Cl → CC=N.N#CC(=S)C(=O)Cl: 193 ± 9, -38 ± 3
N#CN1CNC1N → C=N.N#C/N=C\N: 181 ± 2, -10 ± 2
C=C(CCl)C1(C)CCO1 → C=C(C)C(=C)CCl.C=O: 228 ± 9, 47 ± 3
C=C[C@]1(C)N[C@@H](C)N1CCl → C/C=N\CCl.C=CC(C)=N: 222 ± 9, 33 ± 3
C=C[C@H]1[C@H](F)OC1(C)C → C=CC=C(C)C.O=CF: 206 ± 3, 0 ± 3
CN1CCC1OC#N → C/N=C/OC#N.C=C: 281 ± 9, 71 ± 2
C[C@]12CN[C@H]1[C@@H](F)O2 → CC1=CNC1.O=CF: 217 ± 2, 24 ± 2
C=C(N)[C@]1(C)OC[C@@H]1O → C=C(N)C(C)=O.C=CO: 274 ± 3, 4 ± 3
C1OC(P2COO2)O1 → C=O.O=CP1COO1: 171 ± 2, -4 ± 2